[R]C(CO)OP(=O)(O)O (loss of formaldehyde): calculated barriers for 6 substituents R (gas phase, no zero-point energy; products apart; closed-shell steps only; lowest routes found; ±4 kJ/mol)

R = 4-methoxyphenyl: COc1ccc(C(CO)OP(=O)(O)O)cc1 → C=O.COc1ccc(COP(=O)(O)O)cc1

R,barrier / kJ/mol,reaction energy / kJ/mol
methoxycarbonyl,407,81
4-methoxyphenyl,429,110
4-fluorophenyl,430,104
tert-butyl,432,99
cyanomethyl,441,94
carboxymethyl,447,94